Isomers by computed energy, kcal/mol (gas phase, electronic energies; best shapes found; ±0.6 kcal/mol)

| isomer | energy |
|---|---|
| C[C@@]1(O)C[C@@H](P)CN1 | 0.0 |
| CC(=O)CC(P)CN | 3.0 |
| C/C(O)=C/C(P)CN | 14.2 |

| isomer | energy |
|---|---|
| CC(=O)N(C)CO | 0.0 |
| CNCOC(C)=O | 0.8 |
| CN1COC1(C)O | 26.2 |

| isomer | energy |
|---|---|
| CC(C)(C)OCC=[NH2+] | 0.0 |
| CC(C)(C)O/C=C/[NH3+] | 9.9 |
| CC(C)(C)/[O+]=C/CN | 14.7 |
| CC(C)(C)OC1C[NH2+]1 | 17.4 |
| CC(C)(C)[OH+]C[C]N | 48.8 |

| isomer | energy |
|---|---|
| COCCOS(=O)(=O)OC | 0.0 |
| COS1(=O)(OC)OCCO1 | 47.1 |
| COCC1OS1(=O)(O)OC | 59.4 |

| isomer | energy |
|---|---|
| CC1=C(NC=S)CNC1 | 0.0 |
| C/C(C=N)=C(/C)NC=S | 2.9 |
| C=C(NC=S)C1(C)CN1 | 18.4 |
| C/C(=N/C=S)C1(C)CN1 | 26.0 |
| C=C(/N=C/S)C1(C)CN1 | 29.0 |

| isomer | energy |
|---|---|
| C/N=[N+](\[S-])CCN | 0.0 |
| C/[N+]([S-])=N/CCN | 1.7 |
| CN=S=NCCN | 11.2 |
| CN1SN1CCN | 22.5 |

| isomer | energy |
|---|---|
| C=C1NCC1(C)C(C)C | 0.0 |
| C#CC(C)(CN)C(C)C | 10.7 |
| C=C1[C@@H](N)[C@@]1(C)C(C)C | 13.5 |

| isomer | energy |
|---|---|
| C=CCCOS(=O)(=O)OC | 0.0 |
| CC/C=C/OS(=O)(=O)OC | 0.4 |
| COS(=O)(=O)OCC1CC1 | 4.1 |

| isomer | energy |
|---|---|
| CC1=NNCC[SiH2]1 | 0.0 |
| C=C1NNCC[SiH2]1 | 14.4 |
| CC1=[NH+][N-]CC[SiH2]1 | 17.5 |
| C=C[SiH2]C(C)N=N | 22.0 |
| CC1=N[NH2+]C[CH-][SiH2]1 | 58.2 |

| isomer | energy |
|---|---|
| C[C@@H]1NC[C@@](C)(S)C1=S | 0.0 |
| C[C@@H]1S[C@@](C)(CN)C1=S | 6.0 |
| C=C[C@@H]1SNC[C@@]1(C)S | 13.0 |
| C=CC(=S)C(C)(S)CN | 14.6 |